Loss of hydrogen fluoride, calculated reaction energy and barrier (gas phase, no zero-point energy; products apart; closed-shell steps only; machine-learned potential)

reaction energy, barrier in kJ/mol
- CNC(=O)F → CN=C=O.F: 73 ± 1, 196 ± 1
- CC(F)(CN)/C(=C/S)CN → C=C(CN)/C(=C/S)CN.F: 71 ± 3, 238 ± 3
- CC(C)(N)C(C)(F)Cl → C=C(Cl)C(C)(C)N.F: 74 ± 2, 254 ± 2
- C=C=COC(=S)C(C)(C)F → C=C=COC(=S)C(=C)C.F: 51 ± 3, 256 ± 3
- C[C@@H](O)[C@@H]1C[C@H](F)CO1 → C[C@@H](O)[C@@H]1CC=CO1.F: 37 ± 3, 266 ± 3
- C[C@]1(Cl)C[C@H](F)C1 → CC1(Cl)C=CC1.F: 81 ± 2, 273 ± 2